Calculated reactions and barriers (gas phase, electronic energies; products apart; closed-shell steps only; machine-learned potential)

reactant: CC(CC=O)=[C:4]=C=[CH:3][S:2][CH3:1]
product: C/C(CC=O)=[CH:4]\C#[CH:3].[CH2:1]=[S:2]
bonds: broken C1–H5, S2–C3; formed C4–H5
barrier: 182 ± 3 kJ/mol
reaction energy: 91 ± 3 kJ/mol

reactant: CS[CH:1]=C=C=[C:2](C)C[CH:3]=[O:4]
product: CS[C@H:1]1C#C[C@:2]2(C)C[C@@H:3]2[O:4]1
bonds: formed C1–O4, C2–C3
barrier: 208 ± 3 kJ/mol
reaction energy: 177 ± 3 kJ/mol

reactant: CSC=C=C=[C:1](C)[CH2:2]C=O
product: C/[S+]=C/C#C[CH:1](C)/[CH:2]=C\[O-]
bonds: broken C2–H3; formed C1–H3
barrier: 250 ± 9 kJ/mol
reaction energy: 195 ± 9 kJ/mol

reactant: CSC=C=C=C(C)[CH2:1]C=[O:2]
product: CSC=C=C=C(C)/[CH:1]=C/[OH:2]
bonds: broken C1–H3; formed O2–H3
barrier: 281 ± 3 kJ/mol
reaction energy: 23 ± 3 kJ/mol

* * *

reactant: CC[C@@]1(C)[C@:1](CC)([CH3:2])[O:3]1
product: CCC(C)([C:1](CC)=[CH2:2])[OH:3]
bonds: broken C1–O3, C2–H4; formed O3–H4
barrier: 251 ± 2 kJ/mol
reaction energy: -28 ± 2 kJ/mol

reactant: CC[C@]1(C)[O:1][C@:2]1(C)[CH2:3]C
product: CCC(C)([OH:1])/[C:2](C)=[CH:3]/C
bonds: broken O1–C2, C3–H4; formed O1–H4
barrier: 257 ± 2 kJ/mol
reaction energy: -33 ± 2 kJ/mol

reactant: CC[C@@]1(C)[O:1][C@@:2]1(C)[CH2:3]C
product: CCC(C)([OH:1])/[C:2](C)=[CH:3]\C
bonds: broken O1–C2, C3–H4; formed O1–H4
barrier: 275 ± 2 kJ/mol
reaction energy: -20 ± 2 kJ/mol

reactant: CC[C@@]1(C)[C@@:2](C)(C[CH3:1])[O:3]1
product: CCC(C)([C:2]1(C)C[CH2:1]1)[OH:3]
bonds: broken C1–H4, C2–O3; formed C1–C2, O3–H4
barrier: 284 ± 2 kJ/mol
reaction energy: -6 ± 2 kJ/mol

* * *

reactant: C[C:1](C)=C=[C:2](C)[CH:3](C)[OH:4]
product: C[CH:1](C)C#[C:2]C.C[CH:3]=[O:4]
bonds: broken C2–C3, O4–H5; formed C1–H5
barrier: 185 ± 2 kJ/mol
reaction energy: 65 ± 2 kJ/mol

reactant: CC(C)=C=[C:1](C)[CH:2](C)[OH:3]
product: CC(C)=C=[CH:1]C.C[CH:2]=[O:3]
bonds: broken C1–C2, O3–H4; formed C1–H4
barrier: 346 ± 2 kJ/mol
reaction energy: 67 ± 2 kJ/mol

* * *

reactant: B[C@H:1](C=[NH:2])[CH2:3][C@H:4](Cl)N(C)O
product: B/[CH:1]=C/[NH2:2].CN(O)[C:4](Cl)=[CH2:3]
bonds: broken C1–C3, C4–H5; formed N2–H5
barrier: 255 ± 3 kJ/mol
reaction energy: 63 ± 3 kJ/mol

reactant: B[C@H](C=N)C[C@H](Cl)[N:1]([CH3:2])[OH:3]
product: B[C@H](C=N)C[C@H](Cl)[N:1]=[CH2:2].[OH2:3]
bonds: broken N1–O3, C2–H4; formed O3–H4
barrier: 264 ± 3 kJ/mol
reaction energy: -87 ± 3 kJ/mol

reactant: B[C@H](C=N)C[C@H:1](Cl)[N:2](C)[OH:3]
product: BC(C=N)C/[C:1](Cl)=[N:2]/C.[OH2:3]
bonds: broken C1–H4, N2–O3; formed O3–H4
barrier: 317 ± 3 kJ/mol
reaction energy: -111 ± 3 kJ/mol

* * *

reactant: CC1=C2CNC[N:1]2[N:2]1C
product: C/C(C1=[N:1]CNC1)=[N:2]\C
bonds: broken N1–N2
barrier: 74 ± 3 kJ/mol
reaction energy: -208 ± 3 kJ/mol

reactant: CN1[C:1](C)=C2C[NH:4][CH2:3][N:2]21
product: CN1[CH:1](C)C(C[N:4]=[CH2:3])=[N:2]1
bonds: broken N2–C3, N4–H5; formed C1–H5
barrier: 229 ± 3 kJ/mol
reaction energy: -21 ± 3 kJ/mol

* * *

reactant: Cc1cc[cH:1]c([OH:2])c1C
product: CC1=C(C)C(=[O:2])[CH2:1]C=C1
bonds: broken O2–H3; formed C1–H3
barrier: 298 ± 2 kJ/mol
reaction energy: 71 ± 2 kJ/mol

reactant: Cc1cccc([OH:1])[c:2]1C
product: CC1=CC=CC(=[O:1])[CH:2]1C
bonds: broken O1–H3; formed C2–H3
barrier: 315 ± 2 kJ/mol
reaction energy: 76 ± 2 kJ/mol

reactant: C[c:3]1c(O)ccc[c:2]1[CH3:1]
product: C[C@:3]12C(O)=CC=C[C@H:2]1[CH2:1]2
bonds: broken C1–H4; formed C1–C3, C2–H4
barrier: 363 ± 9 kJ/mol
reaction energy: 151 ± 2 kJ/mol

reactant: Cc1c([OH:2])cc[cH:1]c1C
product: CC1=C(C)[CH2:1]C=CC1=[O:2]
bonds: broken O2–H3; formed C1–H3
barrier: 466 ± 2 kJ/mol
reaction energy: 64 ± 2 kJ/mol

* * *

reactant: C/C(=[C:3](\Cl)C[N:2]=[CH2:1])[OH:4]
product: CC([C:3]1(Cl)C[NH:2][CH2:1]1)=[O:4]
bonds: broken O4–H5; formed C1–C3, N2–H5
barrier: 159 ± 2 kJ/mol
reaction energy: 0 ± 2 kJ/mol

reactant: C/[C:4](O)=C(\Cl)[CH2:3][N:2]=[CH2:1]
product: C[CH:4](O)C(Cl)=[CH2:3].[CH:1]#[N:2]
bonds: broken C1–H5, N2–C3; formed C4–H5
barrier: 217 ± 2 kJ/mol
reaction energy: 33 ± 2 kJ/mol

reactant: C/[C:4](O)=[C:3](\Cl)C[N:2]=[CH2:1]
product: C[C@:4]1(O)[CH2:1][N:2]2C[C@@:3]21Cl
bonds: formed C1–C4, N2–C3
barrier: 264 ± 9 kJ/mol
reaction energy: 86 ± 2 kJ/mol

reactant: C=N[CH2:1]/C(Cl)=C(/C)[OH:2]
product: C=N/[CH:1]=C(/Cl)C(C)=[O:2].[H:3][H:4]
bonds: broken C1–H3, O2–H4; formed H3–H4
barrier: 291 ± 2 kJ/mol
reaction energy: 116 ± 2 kJ/mol

* * *

reactant: C1P=[O+:3][C-:2]=[CH:1]1
product: C(P=[O:3])[C:1]#[CH:2]
bonds: broken C1–H4, C2–O3; formed C2–H4
barrier: 31 ± 1 kJ/mol
reaction energy: -175 ± 1 kJ/mol

reactant: [C-]1=[CH:1][CH2:2]P=[O+]1
product: [C]1OP=[CH:2][CH2:1]1
bonds: broken C2–H3; formed C1–H3
barrier: 63 ± 2 kJ/mol
reaction energy: -84 ± 1 kJ/mol